Lowest calculated barriers found (gas phase, electronic energies; products apart; closed-shell steps only)

**CC(=C=S)O[C@H]1N[C@H]1O**

| product | barrier (kcal/mol) | reaction energy (kcal/mol) |
|---|---|---|
| CC(=C=S)O[CH-]/[NH+]=C/O | 48.8 ± 0.7 | 30.6 ± 0.6 |
| CC(=C=S)OC(N)C=O | 51.0 ± 2.1 | -20.2 ± 0.6 |

---

**NC#C[C@H]1O[C@@H]1N**

| product | barrier (kcal/mol) | reaction energy (kcal/mol) |
|---|---|---|
| N=CC(O)C#CN | 36.2 ± 0.5 | -11.1 ± 0.5 |
| NC#CC(N)C=O | 40.8 ± 0.5 | -15.0 ± 0.5 |
| N=C=C=CC(N)O | 48.5 ± 0.5 | -10.5 ± 0.5 |
| NC1=C=CC(N)O1 | 50.0 ± 0.5 | -12.9 ± 0.5 |

---

**C=C1P(CS)C1(N)CCl**

| product | barrier (kcal/mol) | reaction energy (kcal/mol) |
|---|---|---|
| C=C1C(=N)CP1CS.Cl | 24.1 ± 0.6 | -1.1 ± 0.6 |
| C=PC(N)(CCl)C(=C)S | 49.6 ± 0.7 | -1.9 ± 0.6 |

---

**CC(CN)C(=N)F**

| product | barrier (kcal/mol) | reaction energy (kcal/mol) |
|---|---|---|
| CC1CNC1=N.F | 49.4 ± 0.5 | 19.2 ± 0.5 |
| CC(C#N)CN.F | 52.5 ± 0.5 | 4.4 ± 0.5 |
| C/C=C(/N)F.C=N | 53.4 ± 0.5 | 34.3 ± 0.5 |
| CC(=C=N)CN.F | 59.9 ± 0.5 | 31.7 ± 0.5 |
| CC(/C=N\F)CN | 103.9 ± 0.6 | 50.6 ± 0.5 |
| C=N.CCC(=N)F | 105.0 ± 0.5 | 23.8 ± 0.5 |
| CCCN.N#CF | 108.8 ± 0.5 | 39.9 ± 0.5 |

---

**FC1=C2C[C@H]2CC[C@@]1(F)Cl**

| product | barrier (kcal/mol) | reaction energy (kcal/mol) |
|---|---|---|
| Cl.FC1=CCC2CC2=C1F | 51.9 ± 0.8 | 19.6 ± 0.7 |
| F.FC1=C(Cl)CCC2=C1C2 | 68.5 ± 0.7 | 27.2 ± 0.7 |
| C=C1C=C(F)C(F)(Cl)CC1 | 74.8 ± 0.7 | -33.7 ± 0.7 |
| C=C.F/C(Cl)=C(/F)C1=CC1 | 77.3 ± 0.7 | 57.0 ± 0.7 |

---

**C=CC1=CCOC1**

| product | barrier (kcal/mol) | reaction energy (kcal/mol) |
|---|---|---|
| C=Cc1ccoc1.[H][H] | 57.0 ± 0.3 | 15.2 ± 0.3 |
| C/C=C1/C=COC1 | 87.5 ± 0.4 | -5.4 ± 0.3 |

---

**CC(=C=CN)CN**

| product | barrier (kcal/mol) | reaction energy (kcal/mol) |
|---|---|---|
| C/C(=C\C=N)CN | 52.8 ± 0.5 | -17.1 ± 0.5 |
| C/C(=C/C=N)CN | 53.7 ± 0.5 | -16.4 ± 0.5 |
| C=N.CC#CCN | 54.2 ± 0.5 | 25.1 ± 0.5 |
| C=C(C)C#CN.N | 60.7 ± 0.6 | 15.4 ± 0.5 |
| CC1=CC(N)NC1 | 73.0 ± 0.5 | -25.3 ± 0.5 |
| C=N.CC=C=CN | 75.9 ± 0.5 | 24.8 ± 0.5 |
| C.N=CC#CCN | 86.6 ± 0.5 | 19.2 ± 0.5 |

---

**CCCCCN(N)CCC**

| product | barrier (kcal/mol) | reaction energy (kcal/mol) |
|---|---|---|
| C=CC.CCCCCNN | 75.9 ± 0.7 | 20.6 ± 0.7 |